Calculated start, saddle point and product (gas phase, no zero-point energy; ±0.03 eV)

C=COC(=C)COC → C=COC(=C)C.C=O (loss of formaldehyde)

Start (Å)
C 1.49 2.82 0.05
C 0.77 1.71 -0.08
O 0.87 0.72 0.86
C 0.52 -0.57 0.54
C 0.55 -1.48 1.51
C 0.16 -0.91 -0.88
O -1.07 -0.34 -1.30
C -2.19 -0.91 -0.63
H 2.19 2.94 0.86
H 1.36 3.61 -0.67
H 0.05 1.55 -0.87
H 0.83 -1.22 2.52
H 0.29 -2.51 1.29
H 0.13 -2.00 -0.97
H 0.91 -0.52 -1.56
H -2.23 -1.99 -0.81
H -2.15 -0.73 0.44
H -3.07 -0.44 -1.05

Saddle point (Å), 2.12 eV above the start
C 1.48 2.81 -0.11
C 0.77 1.69 -0.18
O 0.87 0.73 0.79
C 0.64 -0.57 0.41
C -0.10 -1.34 1.31
C 0.65 -0.99 -0.90
O -1.20 -0.61 -1.35
C -2.05 -0.96 -0.43
H 2.20 2.97 0.68
H 1.33 3.58 -0.84
H 0.03 1.49 -0.95
H -0.27 -0.96 2.31
H -0.04 -2.42 1.22
H 0.58 -2.04 -1.09
H 1.10 -0.39 -1.68
H -2.54 -1.93 -0.55
H -1.36 -1.18 0.67
H -2.69 -0.17 -0.04

Product (Å), 0.08 eV from the start
C 1.14 2.69 -0.10
C 0.56 1.51 -0.30
O 0.40 0.62 0.73
C 0.53 -0.71 0.45
C -0.01 -1.53 1.57
C 1.09 -1.19 -0.66
O -2.15 0.14 -2.21
C -2.34 -0.31 -1.11
H 1.56 2.95 0.86
H 1.18 3.40 -0.91
H 0.13 1.20 -1.25
H 0.49 -1.27 2.50
H 0.13 -2.59 1.37
H 1.15 -2.26 -0.79
H 1.50 -0.56 -1.43
H -2.76 -1.32 -0.97
H -1.07 -1.33 1.71
H -2.11 0.26 -0.20

Changing bonds at start, saddle and product (Å; atoms numbered as listed): C6–O7 1.42, 1.94, 3.83; C8–H17 1.09, 1.32, 3.26; C5–H17 3.00, 1.42, 1.09


CC#CN(CCC)OC → C=O.CC=C=NCCC (loss of formaldehyde)

Start (Å)
C 2.31 -2.76 0.08
C 1.70 -1.43 0.11
C 1.20 -0.33 0.18
N 0.65 0.90 0.31
C -0.80 0.96 0.16
C -1.48 0.23 1.30
C -3.00 0.31 1.18
O 1.31 1.86 -0.52
C 1.25 1.53 -1.90
H 1.68 -3.47 0.59
H 2.45 -3.11 -0.94
H 3.28 -2.75 0.58
H -1.05 2.02 0.18
H -1.13 0.54 -0.80
H -1.16 -0.81 1.30
H -1.15 0.67 2.24
H -3.48 -0.23 1.99
H -3.34 -0.13 0.24
H -3.34 1.34 1.21
H 1.69 0.55 -2.08
H 1.84 2.30 -2.39
H 0.23 1.56 -2.28

Saddle point (Å), 1.02 eV above the start
C 2.47 -2.35 -0.82
C 1.63 -1.19 -0.49
C 0.95 -0.41 0.19
N 0.43 0.72 0.49
C -1.02 0.86 0.47
C -1.61 0.30 1.76
C -3.12 0.51 1.80
O 0.78 1.75 -1.11
C 1.52 1.12 -2.01
H 2.02 -3.25 -0.40
H 2.54 -2.49 -1.90
H 3.48 -2.25 -0.42
H -1.22 1.92 0.39
H -1.45 0.36 -0.40
H -1.38 -0.76 1.83
H -1.13 0.79 2.61
H -3.54 0.10 2.72
H -3.61 0.03 0.96
H -3.36 1.57 1.77
H 1.74 0.02 -1.60
H 2.52 1.54 -2.15
H 1.00 0.90 -2.95

Product (Å), -1.70 eV from the start
C 2.27 -2.50 -0.70
C 2.10 -1.01 -0.82
C 1.34 -0.30 0.00
N 0.71 0.35 0.81
C -0.72 0.63 0.63
C -1.51 0.12 1.81
C -3.00 0.43 1.66
O -0.00 2.74 -1.76
C 0.87 2.03 -2.20
H 1.70 -2.89 0.14
H 1.93 -3.01 -1.60
H 3.32 -2.76 -0.55
H -0.83 1.71 0.54
H -1.09 0.18 -0.30
H -1.37 -0.96 1.91
H -1.12 0.57 2.72
H -3.57 0.07 2.51
H -3.40 -0.03 0.76
H -3.16 1.51 1.58
H 2.63 -0.47 -1.59
H 1.91 2.14 -1.89
H 0.65 1.23 -2.93

Changing bonds at start, saddle and product (Å; atoms numbered as listed): N4–O8 1.43, 1.94, 3.58; C9–H20 1.09, 1.19, 3.12; C2–H20 2.96, 1.65, 1.08


CC[SiH2]/C(C)=C(\O)C=O → CC[SiH2][C@@]1(C)C(=O)[C@H]1O

Start (Å)
C -3.33 0.44 -0.39
C -1.86 0.17 -0.70
Si -0.83 -0.07 0.84
C 0.98 -0.39 0.43
C 1.56 -1.74 0.74
C 1.68 0.61 -0.15
O 1.08 1.80 -0.41
C 3.08 0.56 -0.58
O 3.59 1.54 -1.10
H -3.91 0.58 -1.31
H -3.78 -0.38 0.17
H -3.44 1.35 0.20
H -1.42 0.99 -1.27
H -1.76 -0.73 -1.32
H -1.30 -1.26 1.58
H -0.94 1.11 1.72
H 2.60 -1.86 0.44
H 1.49 -1.95 1.81
H 0.99 -2.53 0.24
H 1.77 2.35 -0.81
H 3.65 -0.36 -0.42

Saddle point (Å), 1.57 eV above the start
C -3.36 0.22 0.12
C -1.96 0.01 -0.46
Si -0.57 0.15 0.77
C 1.04 -0.31 -0.09
C 1.44 -1.75 -0.21
C 1.59 0.73 -0.90
O 1.11 1.76 -1.37
C 2.75 0.62 -0.07
O 3.20 1.71 0.56
H -4.12 0.13 -0.65
H -3.58 -0.53 0.89
H -3.46 1.20 0.58
H -1.75 0.75 -1.25
H -1.89 -0.97 -0.94
H -0.77 -0.80 1.89
H -0.44 1.52 1.32
H 2.35 -1.88 -0.80
H 1.57 -2.22 0.77
H 0.66 -2.30 -0.73
H 2.70 2.46 0.19
H 3.37 -0.25 0.04

Product (Å), 1.29 eV from the start
C -3.20 0.06 0.53
C -1.91 -0.27 -0.21
Si -0.38 0.29 0.71
C 1.13 -0.12 -0.32
C 1.23 -1.54 -0.84
C 1.68 0.99 -1.10
O 1.54 1.75 -2.02
C 2.47 0.59 0.08
O 2.47 1.34 1.26
H -4.08 -0.27 -0.03
H -3.24 -0.42 1.51
H -3.30 1.14 0.69
H -1.90 0.21 -1.20
H -1.84 -1.34 -0.39
H -0.28 -0.42 2.00
H -0.45 1.75 0.95
H 2.17 -1.70 -1.38
H 1.19 -2.26 -0.02
H 0.42 -1.76 -1.53
H 2.84 2.21 1.07
H 3.36 -0.00 -0.09

Changing bonds at start, saddle and product (Å; atoms numbered as listed): O7–H20 0.97, 2.34, 3.37; C4–C8 2.52, 1.95, 1.56; O9–H20 2.02, 0.97, 0.96